Isomers, calculated energies in kcal/mol (gas phase, electronic energies; best shapes found; machine-learned potential, ±0.5 kcal/mol)

CP/C(C)=C1\SCCC1=O  0
CP/C(C)=C1\SCC=C1O  11
C=C(PC)C1=C(O)CCS1  11
C=CC(=O)C(=S)C(C)PC  21
C=C(PC)[C@]12O[C@H]1CCS2  26

C/N=C(/COC)CC(=O)OC  0
CN/C(=C/OC)CC(=O)OC  1
C/N=C(\C=C(/O)OC)COC  16
C=N[C@]1(COC)C[C@@]1(O)OC  37

O=C1CCC(Cl)C1  0
OC1=CCC(Cl)C1  13
CC(Cl)CC=C=O  20
O=C=CCCCCl  23
C[C@]1(Cl)C[C@H]1C=O  28

CC1(Cl)CC(Cl)=N1  0
C=C(C)N=C(Cl)Cl  1
CC1=NC(Cl)(Cl)C1  3
C=C1CC(Cl)(Cl)N1  7
C[C@H]1[C@H]2N1C2(Cl)Cl  31